[R]CC(=O)F with cyanide (loss of fluoride): calculated barriers against R (gas phase, electronic energies; relative to the pair in contact; products in contact; closed-shell steps only; lowest routes found; from a machine-learned potential)

R = benzyl: O=C(F)CCc1ccccc1.[C-]#N → N#CCCc1ccccc1.[C-]#[O+].[F-]

| R | barrier (kcal/mol) | reaction energy (kcal/mol) |
|---|---|---|
| H | 52.2 ± 0.4 | 3.5 ± 0.4 |
| ethyl | 53.8 ± 0.6 | 3.0 ± 0.6 |
| benzyl | 55.0 ± 0.9 | 1.3 ± 0.9 |
| isopropyl | 56.2 ± 0.6 | 2.7 ± 0.6 |
| amino | 56.7 ± 0.5 | 4.3 ± 0.5 |